Calculated relative energies of isomers, eV (gas phase, no zero-point energy; best shapes found)

isomer,energy
SC1C=CC=C1,0.00
C#CCCC=S,1.39 ± 0.02
C#CC/C=C/S,1.42 ± 0.02
C=C1CC1C=S,1.45 ± 0.02

isomer,energy
CC=S,0.00
C1CS1,0.03 ± 0.01
C=CS,0.12 ± 0.01

isomer,energy
CC1(C)O[C@@](C)(S)[C@H](F)[C@@H]1O,0.00
CC1(C)O[C@@](C)(S)O[C@H]1CF,0.18 ± 0.03
CC(=S)OC(C)(C)C(O)CF,0.38 ± 0.03
C=C(S)OC(C)(C)C(O)CF,1.14 ± 0.03

isomer,energy
CCC1CSC(=N)C1,0.00
CCC(CS)CC#N,0.25 ± 0.02
N=C1CCC(CS)C1,0.33 ± 0.02
CCC(C=C=N)CS,1.43 ± 0.02
CCC1C[C]NSC1,2.32 ± 0.03

isomer,energy
O=C1CS1,0.00
O=C=CS,0.06 ± 0.01
O=CC=S,0.13 ± 0.01
S=C1CO1,0.82 ± 0.01

isomer,energy
C=CSC1CC1=C,0.00
S=CCCC1=CC1,0.46 ± 0.02
SC1CCC12C=C2,0.62 ± 0.02